Loss of carbon monoxide: 6 computed examples (gas phase, no zero-point energy; closed-shell steps only; from a machine-learned potential, ±0.03 eV)

barrier in eV
C[C@@H]1NOP(C(=O)Br)[C@H]1P | C[C@@H]1NOP(Br)[C@H]1P.[C-]#[O+] | 1.08
CCCC(SC)C(=O)Cl | CCCC(Cl)SC.[C-]#[O+] | 2.29
N=CC(=O)C=O | N=C[C]O.[C-]#[O+] | 2.67
O=C1O[C@@H]2CS[C@H]12 | O=C1CSC1.[C-]#[O+] | 2.77
N#C[C@@H]1O[C@H](O)COC1=C=O | N#CC1=COCC(O)O1.[C-]#[O+] | 2.84
BC[C@@](C)(CO)[C@@H](C)C=O | BCC(C)(CC)CO.[C-]#[O+] | 3.53